Loss of hydrogen chloride: 6 computed examples (gas phase, no zero-point energy; products apart; closed-shell steps only; from a machine-learned potential, ±0.6 kcal/mol)

(barrier, reaction energy; kcal/mol)
CC(=O)C(N)(F)Cl → CC(=O)C(=N)F.Cl: 36.2, 13.5
NC(Cl)C#CC1(O)CC1 → Cl.N=CC#CC1(O)CC1: 22.8, 13.8
SC1(Cl)CCCCO1 → Cl.S=C1CCCCO1: 25.8, 8.8
CN(S)NC(C)(N)Cl → C/C(N)=N\N(C)S.Cl: 50.9, 5.8
CC1(Cl)SCC1=O → C=C1SCC1=O.Cl: 44.5, 15.9
CC(Cl)C(C)(C)N(C)C#CCl → CC1CN(C#CCl)C1(C)C.Cl: 79.5, 15.4